Calculated relative energies of isomers, kcal/mol (gas phase, electronic energies; best shapes found; ±0.7 kcal/mol)

| isomer | energy |
|---|---|
| O=[N+]([O-])C1=CC=CCC=C1 | 0.0 |
| O=[N+]([O-])C1C=CC=CC=C1 | 1.4 |
| O=NOC1C=CC=CC=C1 | 2.6 |
| O=[N+]([O-])[C@@H]1[C@H]2C=CC=C[C@H]21 | 4.3 |
| [O-][N+](O)=c1cccccc1 | 4.8 |